N#CCCC(=O)F with 9 partners: lowest calculated barriers found (gas phase, no zero-point energy; reactants and products apart; from a machine-learned potential, ±0.03 eV)

methanethiol: CSC(O)(F)CCC#N, barrier 1.72 eV, ΔE -0.13 eV
furan: O=C(F)CCC1=N[C@@H]2C=C[C@H]1O2, barrier 1.41 eV, ΔE +0.55 eV
acetic acid: CC(=O)OC(O)(F)CCC#N, barrier 0.54 eV, ΔE -0.23 eV
1-methoxybutadiene: COC1C=CCN=C1CCC(=O)F, barrier 1.42 eV, ΔE -0.86 eV
vinyl alcohol: N#CCCC(O)(F)CC=O, barrier 0.85 eV, ΔE -0.77 eV
N,N-dimethylvinylamine: CN(C)CCN=C=CCC(=O)F, barrier 2.35 eV, ΔE +0.56 eV
formic acid: N=C(CCC(=O)F)OC=O, barrier 0.94 eV, ΔE -0.14 eV
boron trifluoride: N#CCCC(F)(F)OB(F)F, barrier 1.11 eV, ΔE +0.10 eV
methanol: COC(=O)CCC#N.F, barrier 1.26 eV, ΔE -0.50 eV